[1,4] shift of a group, calculated (electronic energies, gas phase; closed-shell steps only; from a machine-learned potential)

(reaction energy, barrier; kcal/mol)
- C/[N+]([O-])=C/P(C)C → CON(C)/C=P/C: +18.4 ± 0.6, 62.5 ± 0.5
- CO[SiH2]C(N)=O → COC(=[NH2+])[SiH2][O-]: +32.8 ± 0.4, 73.0 ± 0.4
- CC(C)/C=[N+](/C)[O-] → C/C=C/N(C)OC: +15.9 ± 0.5, 66.1 ± 0.5
- C/[N+]([O-])=C/C1CC1 → CN1C=CCCO1: -12.6 ± 0.5, 36.8 ± 2.1
- C/[N+]([O-])=C/CC#N → C=CN(C)OC#N: +25.1 ± 0.5, 54.3 ± 0.5
- C=CC/C=[N+](/C)[O-] → C=CON(C)C=C: +11.0 ± 0.5, 59.6 ± 0.5